CN=C=O with 6 partners: lowest calculated barriers found (electronic energies, gas phase; relative to separate molecules; from a machine-learned potential, ±2 kJ/mol)

| partner | products | barrier (kJ/mol) | reaction energy (kJ/mol) |
|---|---|---|---|
| hydrogen bromide | CNC(=O)Br | 70 | -69 |
| nitrone | C/N=C1/OCN(C)O1 | 82 | -35 |
| hydrogen fluoride | CNC(=O)F | 123 | -73 |
| cyclopentadiene | CN1C(=O)[C@@H]2C=C[C@H]1C2 | 140 | -60 |
| 2-methoxybutadiene | C/N=C1\CC(OC)=CCO1 | 154 | -22 |
| hydrogen cyanide | C=NC(=O)C=N | 192 | 35 |